Isomers by computed energy, kJ/mol (gas phase, electronic energies; best shapes found; ±3 kJ/mol)

CC(C)(O)C(C#N)CO < CC(C)C(O)(C#N)CO < CC(C)C1(CO)OC1=N
0, 14, 126

C#CCC(O)(C#N)CC=O < C#CC[C@]1(C#N)C[C@H](O)O1 < N#C[C@]1(O)C=C=C[C@@H](O)C1
0, 40, 77

CCCC([SiH3])C(C)=O < C[C@]1(O)CCC[C@@H]1[SiH3] < CC(=O)CCCC[SiH3] < C[C@@]1([SiH3])CCC[C@H]1O < C=C(O)CCCC[SiH3]
0, 3, 5, 15, 56

COC/C=C/C(=O)CS(C)(=O)=O < COC/C=C/C(O)=C/S(C)(=O)=O < COCC1CC(=O)C=S(C)(=O)O1 < COCC[C@H]1C(=O)[C@@H]1S(C)(=O)=O < C=S1(=O)CC(O)(/C=C/COC)O1
0, 6, 100, 101, 238